Calculated reaction energies (gas phase, no zero-point energy; products apart; from a machine-learned potential, ±0.5 kcal/mol)

Reactions of N=C(CS)C(N)F

| product | reaction energy (kcal/mol) | kind |
|---|---|---|
| N=CC(N)(F)CS | 1.6 |  |
| F.N=CC(=N)CS | 13.4 | loss of hydrogen fluoride |
| CS.N#CC(N)F | 14.3 | loss of methanethiol |